Calculated reactions (electronic energies, gas phase; products apart; closed-shell steps only)

O=NC(C=[CH2:1])=C1CO[CH2:2]1 → O=N/C(=C/[CH3:1])C1=[CH:2]OC1 ([1,5] hydrogen shift): broken C2–H3; formed C1–H3; activation energy 37.2 ± 0.6 kcal/mol; energy change -4.7 ± 0.6 kcal/mol

C=CC(=C1CO[CH2:2]1)[N:1]=O → C=C/C(C1=[CH:2]OC1)=[NH+:1]\[O-] ([1,4] hydrogen shift): broken C2–H3; formed N1–H3; activation energy 40.7 ± 0.6 kcal/mol; energy change -6.8 ± 0.6 kcal/mol

O=NC(C=[CH2:1])=[C:2]1COC1 → O=NC1=C[CH2:1][C:2]12COC2 (ring closure (ring of 4)): formed C1–C2; activation energy 46.1 ± 0.6 kcal/mol; energy change 9.1 ± 2.1 kcal/mol

C=CC(N=[O:1])=[C:2]1CO[CH2:3]1 → C=CC1=N[O:1][C@@H:3]2OC[C@H:2]12 (rearrangement): broken C3–H4; formed O1–C3, C2–H4; activation energy 48.5 ± 0.7 kcal/mol; energy change -36.5 ± 0.6 kcal/mol

C1C[S:1][C:2]2(CO[CH2:3]2)O1 → C(C[SH:1])O[C:2]1=[CH:3]OC1 (rearrangement): broken S1–C2, C3–H4; formed S1–H4; activation energy 68.8 ± 0.6 kcal/mol; energy change 25.2 ± 0.6 kcal/mol

C1OCC12S[CH2:2][CH2:1][O:3]2 → C1OCC1(S[CH:2]=[CH2:1])[OH:3] (rearrangement): broken C1–O3, C2–H4; formed O3–H4; activation energy 78.8 ± 0.6 kcal/mol; energy change 10.4 ± 0.6 kcal/mol

C[N:1]1[C:2](=O)[C@H:3]2N[C@@H:4]12 → C/[N:1]=[CH:4]\N[CH:3]=[C:2]=O (rearrangement): broken N1–C2, C3–C4; activation energy 38.6 ± 0.5 kcal/mol; energy change -5.6 ± 0.5 kcal/mol

C[N:1]1C(=O)[C@H]2[NH:2][C@H:3]21 → C[NH:1]C(=O)C1[N:2]=[CH:3]1 (rearrangement): broken N1–C3, N2–H4; formed N1–H4; activation energy 47.6 ± 0.6 kcal/mol; energy change -8.9 ± 0.5 kcal/mol

CN1C(=O)[C@H:1]2N[C@@H:2]12 → CN1C(=O)[CH2:1]N[C:2]1 (rearrangement): broken C1–C2, C2–H3; formed C1–H3; activation energy 53.8 ± 0.5 kcal/mol; energy change -25.1 ± 0.5 kcal/mol

C[N:1]1C(=[O:2])[C@H]2[NH:3][C@H:4]21 → C/[N:1]=C(/C1[N:3]=[CH:4]1)[OH:2] (rearrangement): broken N1–C4, N3–H5; formed O2–H5; activation energy 55.8 ± 0.5 kcal/mol; energy change 6.3 ± 0.5 kcal/mol

CN1C(=O)[C@H:1]2[NH:2][C@@H:3]12 → CN1C(=O)[CH2:1][N:2]=[CH:3]1 (rearrangement): broken C1–C3, N2–H4; formed C1–H4; activation energy 57.5 ± 0.5 kcal/mol; energy change -48.5 ± 0.5 kcal/mol

C[C@@H]1C[C@@H]2[CH2:1]C[C@@]1(C=O)[NH:2]2 → C[C@@H]1C[C@@H]2[CH-:1]C[C@@]1(C=O)[NH2+:2]2 (hydrogen shift): broken C1–H3; formed N2–H3; activation energy 78.6 ± 0.7 kcal/mol; energy change 75.8 ± 0.7 kcal/mol

O=[C:2](/N=C1/[S:3][C:4]1=O)[OH:1] → O=[C:2]=NC(=[S:3])[C:4](=O)[OH:1] (rearrangement): broken O1–C2, S3–C4; formed O1–C4; activation energy 10.3 ± 0.6 kcal/mol; energy change -25.4 ± 0.6 kcal/mol

C[C:1]12C=CC1=C(F)[O:2]2 → C[C:1]1=CC=C1C(F)=[O:2] (ring opening): broken C1–O2; activation energy 4.5 ± 0.6 kcal/mol; energy change -36.0 ± 0.6 kcal/mol

C[C:1]12C=C[C:2]1=C(F)O2 → C[C:1]1=CC=[C:2]=C(F)O1 (ring opening): broken C1–C2; activation energy 28.0 ± 0.8 kcal/mol; energy change -31.9 ± 0.6 kcal/mol

C/C=C\O[CH2:1][S:2][CH2:3]C → C/C=C\O[CH3:1].C[CH:3]=[S:2] (fragmentation): broken C1–S2, C3–H4; formed C1–H4; activation energy 66.5 ± 0.6 kcal/mol; energy change 21.1 ± 0.6 kcal/mol

C[C:1]#C[NH:2][CH2:3][CH:4]1CC1 → C1C[C:4]1=[CH2:3].C[CH:1]=C=[NH:2] (fragmentation): broken N2–C3, C4–H5; formed C1–H5; activation energy 58.0 ± 0.6 kcal/mol; energy change 18.4 ± 0.6 kcal/mol

C[C:1]#CNC[CH:2]1CC1 → C[CH:1]1[C]NC[C:2]12CC2 (rearrangement): broken C2–H3; formed C1–C2, C1–H3; activation energy 62.0 ± 0.6 kcal/mol; energy change -3.8 ± 0.6 kcal/mol

C[C:1]#C[NH:2][CH2:3][CH:4]1C[CH2:5]1 → C[C:1](=C=[NH:2])[CH2:5]C[CH:4]=[CH2:3] (rearrangement): broken N2–C3, C4–C5; formed C1–C5; activation energy 66.3 ± 0.6 kcal/mol; energy change -22.9 ± 0.6 kcal/mol

C[C:1]#CNCC1C[CH2:2]1 → C[C@@H:1]1[C]NC[C@H]2C[C@H:2]21 (rearrangement): broken C2–H3; formed C1–C2, C1–H3; activation energy 68.7 ± 0.6 kcal/mol; energy change -3.1 ± 0.6 kcal/mol